Calculated relative energies of isomers, kcal/mol (gas phase, no zero-point energy; best shapes found; ±0.5 kcal/mol)

isomer,energy
Cc1cn[nH]c1S,0.0
Cc1c[nH]nc1S,0.1
CC1C=NNC1=S,7.6
CC1=CN=NC1S,27.4
Cc1[c-][nH+][nH]c1S,49.4

---

isomer,energy
CCPN1CC(=S)OC1(C)C,0.0
C=C(C)OC(=S)CNPCC,26.8
CCP1N2CC1(S)OC2(C)C,30.3